[1,2] shift of a group: 6 computed examples (electronic energies, gas phase; closed-shell steps only; from a machine-learned potential)

barrier, reaction energy in kcal/mol
- CC1CN2COC1=C2F → C[C@H]1CN2CO[C][C@]12F: 10.1 ± 2.1, -31.0 ± 2.1
- C[C@](N)(O)[C@@H](CN)CON=S → C[C@](N)(O)[C@@H](CN)COS#N: 37.1 ± 2.1, -22.2 ± 0.8
- C[C@H]1C2=C(NCC2)[C@@H]1O → C[C@@H]1[C@@H](O)[C@@]12[C]NCC2: 40.6 ± 0.6, 11.4 ± 0.6
- COC[C@H]1SS[C@H]1O → COCC1C(O)S1=S: 44.8 ± 2.1, 12.5 ± 0.6
- CO[C@H](SSC)[C@@H](C)O → COC(C(C)O)S(C)=S: 57.5 ± 0.7, 17.5 ± 0.6
- CS(=O)(=O)OCc1ccc([N+](=O)[O-])cc1 → CS(=O)(=O)OCc1ccc(ON=O)cc1: 64.3 ± 1.1, 1.2 ± 1.1